Retro-[2+1] cycloaddition, calculated (gas phase, no zero-point energy; products apart)

(barrier, reaction energy; kcal/mol)
- CSB1NB[C@@]2(C)C(=O)[C@@H]12 → CSB1C=C(C)BN1.[C-]#[O+]: 28.9 ± 0.7, -6.1 ± 0.7
- CC1=C[C@@H]2C(=O)[C@]12C → CC1=CC=C1C.[C-]#[O+]: 27.1 ± 0.3, 12.7 ± 0.3
- CC[C@@]1(S)C(=O)[C@H]1C → C/C=C(/S)CC.[C-]#[O+]: 29.9 ± 0.6, -19.0 ± 0.6
- O=C(O)C1(F)CC1=O → C=C(F)C(=O)O.[C-]#[O+]: 32.3 ± 2.1, -25.4 ± 0.6